Loss of formaldehyde: 14 computed examples (gas phase, electronic energies; products apart; closed-shell steps only)

(reaction energy; kJ/mol)
CC(=S)C(=S)N(C)CO>>C=O.CNC(=S)C(C)=S  +65 ± 3
CNC(C#N)OC>>C=O.CNC=C=N  +169 ± 2
OCC(F)C(=S)/N=C/F>>C=O.F/C=N/C(S)=C\F  +126 ± 3
CC(=S)C(=S)N(C)CO>>C/N=C(\S)C(C)=S.C=O  +113 ± 3
CCCC(C)(CO)OCC=O>>C=O.CCCC(C)OCC=O  +86 ± 2
C=C=C=C(COC)OC>>C=CC#CCOC.C=O  +29 ± 2
C/N=C/C(N)CO>>C=O.CN/C=C/N  +116 ± 2
CC(CO)(CS)[SiH2]O>>C=O.CC(CS)[SiH2]O  +80 ± 2
COC(=O)C(C)(Cl)CS>>C=O.CC(Cl)([C]O)CS  +343 ± 3
C[BH2-]O/C(C)=[NH+]\CCO>>C=O.C[BH2-]O/C(C)=[NH+]\C  +89 ± 3
CC(O)C=C=CCO>>C=C=CC(C)O.C=O  +84 ± 1
CCO/C(C)=N\CO>>C=O.CCOC(C)=N  +47 ± 2
C=C(N)C(CC)CO>>C=C(N)CCC.C=O  +86 ± 2
CC(=O)/N=C/CCO>>C=CNC(C)=O.C=O  +63 ± 2